Computed reactant, transition state and product (gas phase, no zero-point energy; machine-learned potential, ±3 kJ/mol)

N=CCNCCPBr → Br[PH]12CCNCC1N2

Reactant (Å):
N -3.205 -0.623 0.307
C -2.403 0.058 -0.406
C -1.317 -0.601 -1.209
N 0.029 -0.169 -0.847
C 0.367 -0.456 0.542
C 1.845 -0.202 0.812
P 2.238 1.599 0.739
Br 4.453 1.504 0.956
H -3.862 -0.014 0.790
H -2.433 1.152 -0.456
H -1.392 -1.679 -1.069
H -1.466 -0.382 -2.268
H 0.134 0.820 -1.046
H 0.157 -1.514 0.710
H -0.246 0.101 1.264
H 2.462 -0.760 0.109
H 2.091 -0.524 1.825
H 2.256 1.709 -0.671

Transition state (Å), 130 kJ/mol above it:
N -1.189 1.087 0.847
C -1.318 0.693 -0.486
C -1.423 -0.769 -0.815
N -0.181 -1.528 -0.939
C 0.630 -1.446 0.256
C 1.384 -0.136 0.518
P 0.496 1.444 0.600
Br 2.280 2.646 1.793
H -1.692 1.911 1.148
H -1.637 1.431 -1.212
H -2.017 -1.266 -0.044
H -1.963 -0.862 -1.757
H 0.344 -1.199 -1.741
H 1.389 -2.229 0.218
H -0.015 -1.668 1.108
H 2.152 0.028 -0.242
H 1.911 -0.201 1.472
H 0.555 2.087 -0.638

Product (Å), at 48 kJ/mol:
N -1.072 1.115 0.938
C -1.092 0.734 -0.532
C -1.405 -0.728 -0.791
N -0.250 -1.620 -0.827
C 0.654 -1.447 0.296
C 1.478 -0.142 0.310
P 0.422 1.316 0.304
Br 1.461 2.465 2.145
H -1.618 1.887 1.290
H -1.602 1.450 -1.169
H -2.080 -1.086 -0.010
H -1.924 -0.831 -1.745
H 0.254 -1.493 -1.695
H 1.362 -2.274 0.306
H 0.067 -1.512 1.213
H 2.080 -0.072 -0.600
H 2.143 -0.101 1.170
H 0.828 2.364 -0.517

Bond lengths, start to saddle to product (Å; atoms in order): N1-P7 5.89, 1.74, 1.64; C2-P7 5.02, 2.24, 1.82


CS[C@H](C)[C@H](C)[C@@H](O)[SiH3] → CS[C@H](C)[C@H](C)C[SiH2]O

Reactant (Å):
C 2.851 -0.836 -1.408
S 1.375 -1.351 -0.517
C 0.185 -0.068 -1.018
C 0.716 1.345 -0.823
C -1.131 -0.352 -0.276
C -2.304 0.237 -1.057
C -1.153 0.153 1.168
O -2.416 -0.293 1.705
Si 0.167 -0.428 2.407
H 3.294 0.060 -0.981
H 3.561 -1.656 -1.326
H 2.623 -0.676 -2.461
H -0.006 -0.227 -2.082
H -0.065 2.074 -1.037
H 1.069 1.501 0.196
H 1.545 1.548 -1.498
H -1.265 -1.437 -0.235
H -2.350 -0.193 -2.058
H -3.241 0.032 -0.547
H -2.203 1.320 -1.156
H -1.146 1.252 1.143
H -2.469 -0.010 2.621
H -0.425 -0.020 3.708
H 1.469 0.253 2.288
H 0.317 -1.892 2.412

Transition state (Å), 234 kJ/mol above it:
C 2.908 -0.767 -1.676
S 1.493 -1.265 -0.682
C 0.305 0.043 -1.107
C 0.849 1.444 -0.875
C -1.004 -0.268 -0.329
C -2.213 0.356 -1.029
C -0.904 0.227 1.069
O -2.261 -0.919 2.411
Si -0.494 -0.666 2.609
H 3.371 0.138 -1.291
H 3.625 -1.582 -1.608
H 2.627 -0.632 -2.719
H 0.052 -0.078 -2.163
H 0.072 2.193 -1.035
H 1.238 1.546 0.138
H 1.657 1.661 -1.571
H -1.120 -1.353 -0.312
H -2.325 -0.067 -2.026
H -3.121 0.153 -0.464
H -2.099 1.437 -1.121
H -1.127 1.293 1.170
H -2.807 -0.387 2.997
H -0.581 -0.015 3.942
H 0.956 -0.075 2.305
H -0.100 -2.082 2.532

Product (Å), at -197 kJ/mol:
C 3.119 -0.456 -1.925
S 2.016 -0.882 -0.567
C 0.542 0.084 -1.025
C 0.805 1.581 -0.983
C -0.615 -0.375 -0.121
C -1.950 0.143 -0.649
C -0.413 0.016 1.350
O -3.041 -0.747 2.454
Si -1.412 -0.958 2.587
H 3.461 0.573 -1.862
H 3.979 -1.117 -1.847
H 2.630 -0.631 -2.883
H 0.296 -0.212 -2.048
H -0.091 2.140 -1.256
H 1.120 1.890 0.012
H 1.590 1.858 -1.685
H -0.631 -1.468 -0.189
H -2.089 -0.129 -1.696
H -2.776 -0.274 -0.077
H -2.008 1.229 -0.571
H -0.606 1.085 1.487
H -3.403 0.100 2.708
H -0.962 -0.580 3.945
H 0.633 -0.138 1.642
H -1.201 -2.398 2.362

Changing bonds at start, saddle and product (Å; atoms numbered as listed): C7-O8 1.44, 2.23, 2.95; Si9-H24 1.47, 1.60, 2.40; C7-H24 2.85, 2.25, 1.10; O8-Si9 2.68, 1.80, 1.65


C[C@H]1SCC[C@](C)(F)S1 → C=C1CCSC(C)S1.F (loss of hydrogen fluoride)

Reactant (Å):
C 1.132 2.868 -0.273
C 0.945 1.373 -0.082
S 0.798 1.019 1.679
C 0.631 -0.775 1.574
C -0.590 -1.235 0.793
C -0.561 -0.896 -0.687
C -1.754 -1.463 -1.424
F 0.590 -1.496 -1.217
S -0.510 0.874 -1.039
H 1.259 3.097 -1.329
H 0.266 3.412 0.102
H 2.015 3.203 0.268
H 1.803 0.825 -0.473
H 1.541 -1.196 1.146
H 0.558 -1.114 2.606
H -1.493 -0.807 1.227
H -0.657 -2.323 0.862
H -1.691 -1.221 -2.482
H -1.764 -2.546 -1.304
H -2.675 -1.051 -1.017

Transition state (Å), 216 kJ/mol above it:
C 1.321 2.744 -0.470
C 0.928 1.317 -0.135
S 0.757 1.116 1.636
C 0.438 -0.659 1.624
C -0.870 -1.019 0.946
C -1.029 -0.595 -0.478
C -1.717 -1.460 -1.378
F 0.750 -1.761 -1.053
S -0.583 0.927 -1.076
H 1.405 2.874 -1.548
H 0.584 3.450 -0.088
H 2.285 2.968 -0.018
H 1.655 0.591 -0.505
H 1.251 -1.170 1.111
H 0.411 -0.966 2.667
H -1.710 -0.561 1.479
H -1.000 -2.101 0.969
H -2.052 -1.029 -2.313
H -0.601 -1.936 -1.517
H -2.378 -2.188 -0.922

Product (Å), at 46 kJ/mol:
C 1.243 2.728 -0.459
C 0.817 1.299 -0.167
S 0.752 1.061 1.615
C 0.248 -0.671 1.634
C -1.127 -0.900 1.012
C -1.202 -0.589 -0.457
C -1.691 -1.462 -1.352
F 1.389 -1.941 -1.387
S -0.777 1.032 -1.006
H 1.299 2.892 -1.534
H 0.529 3.432 -0.034
H 2.223 2.916 -0.025
H 1.530 0.589 -0.585
H 1.008 -1.271 1.134
H 0.227 -0.955 2.685
H -1.854 -0.274 1.533
H -1.409 -1.945 1.154
H -1.758 -1.210 -2.401
H 0.477 -1.767 -1.403
H -2.078 -2.419 -1.027

Bond lengths, start to saddle to product (Å; atoms in order): C6-F8 1.40, 2.20, 3.07; C7-H19 1.09, 1.22, 2.19; F8-H19 2.58, 1.44, 0.93